Calculated reaction energies (gas phase, electronic energies; reactants and products apart; closed-shell steps only; from a machine-learned potential, ±0.7 kcal/mol)

From CN=C=C(O)S.O=Cc1ccon1

| product | reaction energy (kcal/mol) | kind |
|---|---|---|
| C/N=C(\C(=O)S)C(O)c1ccon1 | -44.6 | addition |
| C/N=C(\C(O)=S)C1(C=O)C=CON1 | -17.7 | addition |
| C/N=C(\C(O)=S)C1CON=C1C=O | -32.1 | addition |

From CC/C(=C\O)C1NC=CS1

| product | reaction energy (kcal/mol) | kind |
|---|---|---|
| CCC(/C=[NH+]/C=C\[S-])=C\O | 12.6 | ring opening |
| CCC1=CN[C@@H](C=S)[C@H]1O | -1.4 | [3,3] sigmatropic shift |
| CCC1=CSC=CNC1O | -4.1 | [1,3] shift of a group |
| CC[C@@H]1[C@@H](O)[C@H]2C=N[C@@H]1S2 | -12.5 |  |
| CC[C@@H](C=O)[C@@H]1NC=CS1 | -9.2 | [1,3] hydrogen shift |
| CCC(/C=N\CC=S)=C\O | 15.6 |  |

From PN1CS[C@@H]2CC[C@@H]21

| product | reaction energy (kcal/mol) | kind |
|---|---|---|
| C1CC2N3CSC1[PH2]23 | 32.7 |  |
| PN(CS)C1C=CC1 | 25.4 |  |
| C=CC1CSCN1P | 0.8 |  |

From O[C@@H]1C[C@@H](F)SS1

| product | reaction energy (kcal/mol) | kind |
|---|---|---|
| O=CCC(F)SS | 8.3 |  |
| F.OC1C=CSS1 | 9.6 | loss of hydrogen fluoride |
| O/C=C\C(F)SS | 13.1 |  |
| FC1C=CSS1.O | 10.9 | loss of water |